Calculated relative energies of isomers, eV (gas phase, electronic energies; best shapes found; from a machine-learned potential, ±0.02 eV)

CC(N)N1CCSC1 < C=CN(CS)C(C)N < C/C=[N+](\C[S-])C(C)N < C[CH-]/[N+](=C\S)C(C)N
0.00, 0.56, 1.24, 1.81

CN[SiH2]NCC(=O)O < CN[SiH2]C(N)C(=O)O < CN[SiH2]C(N)=C(O)O < CN1[SiH2]C(N)C1(O)O
0.00, 0.62, 1.36, 1.63